Computed activation energies (electronic energies, gas phase; ±3 kJ/mol)

From COC1=CCCC1(N)O
→ COC1=CCCC1=O.N: activation energy 173 kJ/mol
→ COC1=CCCC1=N.O: activation energy 202 kJ/mol
→ COC1=C(N)CC=C1.O: activation energy 232 kJ/mol
→ CO[C@]12CCC[C@@]1(N)O2: activation energy 261 kJ/mol
→ CO/C=C/CCC(N)=O: activation energy 284 kJ/mol
→ CO[C@]12CCC[C@@]1(O)N2: activation energy 317 kJ/mol
→ CO/C=C/CCC(=N)O: activation energy 384 kJ/mol